Calculated start, saddle point and product (gas phase, electronic energies; machine-learned potential, ±0.5 kcal/mol)

CS[C@]1(C)N[C@@H](CF)O1 → CSC(C)=N.O=CCF (retro-[2+2] cycloaddition)

Start (Å)
C -2.58 1.37 -0.59
S -2.04 -0.33 -0.83
C -0.27 -0.12 -0.50
C 0.43 0.76 -1.49
N 0.29 -1.46 -0.27
C 0.42 -1.06 1.14
C 1.80 -1.04 1.73
F 2.22 -2.34 1.96
O -0.02 0.28 0.87
H -2.29 2.02 -1.41
H -3.67 1.35 -0.53
H -2.19 1.75 0.35
H 0.01 1.76 -1.47
H 1.49 0.83 -1.24
H 0.32 0.35 -2.49
H 1.19 -1.57 -0.72
H -0.27 -1.60 1.78
H 1.79 -0.50 2.67
H 2.51 -0.57 1.04

Saddle point (Å), 34.6 kcal/mol above the start
C -2.49 1.33 -0.45
S -1.92 -0.37 -0.55
C -0.23 -0.15 -0.82
C 0.30 0.89 -1.75
N 0.55 -1.16 -0.40
C 0.49 -0.80 1.14
C 1.64 -1.43 1.88
F 1.52 -2.81 1.96
O 0.53 0.54 1.13
H -2.52 1.82 -1.42
H -3.50 1.28 -0.04
H -1.84 1.86 0.25
H -0.41 1.68 -1.94
H 1.20 1.30 -1.30
H 0.55 0.39 -2.69
H 1.50 -1.02 -0.72
H -0.46 -1.27 1.45
H 1.64 -1.02 2.89
H 2.59 -1.19 1.40

Product (Å), -5.9 kcal/mol from the start
C -2.14 0.70 -0.77
S -1.24 -0.86 -0.93
C 0.41 -0.34 -1.28
C 0.65 1.08 -1.70
N 1.29 -1.25 -1.16
C -0.06 -0.11 2.02
C 0.80 -1.33 2.17
F 0.14 -2.27 2.94
O 0.36 0.94 1.59
H -2.16 1.25 -1.70
H -3.16 0.41 -0.51
H -1.73 1.30 0.03
H 0.42 1.76 -0.88
H 1.70 1.20 -1.97
H 0.03 1.35 -2.56
H 2.21 -0.90 -1.43
H -1.11 -0.24 2.33
H 1.74 -1.07 2.65
H 1.00 -1.75 1.18

Changing bonds at start, saddle and product (Å; atoms numbered as listed): C3–O9 1.45, 2.20, 3.15; N5–C6 1.47, 1.58, 3.64


CC/C(C)=C(/C)C#COC → C/C=C(/C)C(C)=C=COC ([1,5] hydrogen shift)

Start (Å)
C 0.94 -1.22 -1.97
C 0.38 -1.49 -0.57
C 1.06 -0.65 0.47
C 2.33 -1.24 1.01
C 0.57 0.55 0.84
C 1.19 1.48 1.85
C -0.65 1.05 0.26
C -1.64 1.56 -0.18
O -2.71 2.11 -0.69
C -3.81 1.20 -0.81
H 0.74 -0.18 -2.25
H 0.48 -1.87 -2.71
H 2.01 -1.38 -2.00
H 0.52 -2.55 -0.32
H -0.69 -1.30 -0.57
H 2.97 -1.57 0.18
H 2.12 -2.13 1.61
H 2.91 -0.56 1.62
H 0.46 1.76 2.60
H 2.05 1.05 2.35
H 1.51 2.40 1.36
H -4.12 0.85 0.18
H -4.62 1.75 -1.28
H -3.53 0.35 -1.43

Saddle point (Å), 44.7 kcal/mol above the start
C 0.29 -0.38 -2.03
C 0.37 -0.94 -0.63
C 1.14 -0.30 0.40
C 2.19 -1.15 1.06
C 0.74 0.93 0.93
C 1.44 1.60 2.09
C -0.49 1.44 0.51
C -1.39 0.73 -0.11
O -2.31 0.96 -1.04
C -3.32 -0.04 -1.12
H 0.32 0.71 -2.03
H -0.63 -0.69 -2.54
H 1.13 -0.76 -2.61
H 0.46 -2.02 -0.61
H -0.96 -0.48 -0.09
H 2.91 -1.51 0.32
H 1.73 -2.02 1.51
H 2.74 -0.62 1.83
H 0.73 2.23 2.61
H 1.86 0.89 2.80
H 2.26 2.23 1.74
H -3.83 -0.14 -0.16
H -4.02 0.29 -1.88
H -2.89 -1.00 -1.40

Product (Å), -4.3 kcal/mol from the start
C 0.56 -0.46 -2.07
C 1.46 -1.01 -1.01
C 1.52 -0.65 0.28
C 2.52 -1.29 1.21
C 0.64 0.38 0.88
C 1.28 1.38 1.81
C -0.65 0.41 0.63
C -1.93 0.42 0.38
O -2.47 1.16 -0.64
C -3.67 0.60 -1.14
H 0.09 0.47 -1.77
H -0.23 -1.17 -2.32
H 1.13 -0.28 -2.99
H 2.15 -1.78 -1.34
H -2.64 -0.14 0.99
H 3.06 -2.08 0.70
H 2.02 -1.71 2.08
H 3.25 -0.56 1.57
H 0.56 2.14 2.11
H 1.66 0.89 2.71
H 2.13 1.87 1.33
H -4.41 0.47 -0.34
H -4.06 1.29 -1.88
H -3.49 -0.37 -1.61

Changing bonds at start, saddle and product (Å; atoms numbered as listed): C2–H15 1.09, 1.51, 4.64; C8–H15 3.03, 1.28, 1.09